Calculated relative energies of isomers, kcal/mol (electronic energies, gas phase; best shapes found; ±0.6 kcal/mol)

CSC1=COC(=O)CS1  0
CSC1=COC(O)=CS1  22
CSC(C=O)SC=C=O  23

C=C(CCC)C(C)C(C)=O  0
CC/C=C1\CO[C@H](C)[C@H]1C  3
CC/C=C(\C=O)C(C)CC  4
CC[C@@H]1[C@H]2CO[C@H](C)[C@@]12C  9

N#CCC1CCN=N1  0
N=C1CC2CC=NN12  18
N#CC[C-]1CCN=[NH+]1  23
N=C=CC1CCN=N1  27
C=C=NN1CCC=N1  48

Cc1scnc1CF  0
C=C1SCN=C1CF  17
FC[C@]12C[C@H]1SC=N2  24
C=C1SCN/C1=C/F  31
C=NC1(CF)SC1=C  47

CC1CCCPC(N)=N1  0
CC1CCCPC(=N)N1  2
CC1CCCP=C(N)N1  4
CCC/C(C)=N/C(N)=P  15
CC(CCCP)N=C=N  18
C/C=N\C(N)=P/CCC  20
C=CCPC(N)/N=C\C  33
CC1CCCP=C([NH3+])[N-]1  38

N/C([O-])=C\c1ccccc1  0
[NH-]/C(O)=C\c1ccccc1  11
C=C/C=C\C=C=CC(=N)[O-]  59